Isomers, calculated energies in kcal/mol (gas phase, electronic energies; best shapes found; machine-learned potential)

ON1C=NC(Cl)C1 < C/C(Cl)=N\C=N\O < C/C(Cl)=N\CN=O
0.0, 2.1 ± 0.5, 21.4 ± 0.5

---

C/C=[NH+]/S[S-] < CC1NSS1 < C/C=[NH+]\S[S-] < CC([S-])[NH+]=S
0.0, 2.1 ± 0.3, 4.4 ± 0.4, 20.5 ± 2.0

---

COP1(=N)ONC1C < COP1NONC1C < CONP1ONC1C < CO/N=P/C(C)NO < CON/P=C(\C)NO
0.0, 36.1 ± 0.6, 59.8 ± 0.6, 71.7 ± 0.6, 74.2 ± 0.6

---

CCN=C=C(F)C(N)=O < CC/N=C1\OC(=N)C1F < CCN=C=C(F)C(=N)O < CC/N=C1/NC(O)=C1F < C/C=N\[C]/C(F)=C(\N)O < CC[NH+]1[C-]=C(F)C(O)=N1
0.0, 8.9 ± 0.6, 11.9 ± 0.6, 26.7 ± 0.7, 31.7 ± 0.6, 52.0 ± 0.6